Calculated reactions (gas phase, no zero-point energy; relative to separate molecules; closed-shell steps only; ±0.9 kcal/mol)

reactant: C1CC1O[N:4]=[CH2:3].FC1[CH2:1]C=[C:2]1S
product: F[C@H]1[CH:1]=C[C@@:2]1(S)[N:4](OC1CC1)[CH3:3]
bonds: broken C1-H5; formed C2-N4, H5-C3
barrier: 42.7 kcal/mol
reaction energy: -6.7 kcal/mol